Easiest reactions found, calculated (gas phase, electronic energies; products apart; closed-shell steps only; from a machine-learned potential)

reactant: NN1OCC1CCO
product: C=O.N/N=C/CCO
reaction energy: -20.5 ± 0.6 kcal/mol
barrier: 27.0 ± 2.1 kcal/mol

reactant: NN1OCC1CCO
product: C=O.N/N=C\CCO
reaction energy: -17.1 ± 0.6 kcal/mol
barrier: 30.7 ± 2.1 kcal/mol

reactant: NN1OCC1CCO
product: C=CCCO.NN=O
reaction energy: 0.1 ± 0.6 kcal/mol
barrier: 48.8 ± 2.1 kcal/mol

reactant: Cn1[c-][n+](C)cc1[Si](C)(C)C
product: Cc1ncc([Si](C)(C)C)n1C
reaction energy: -33.7 ± 0.8 kcal/mol
barrier: 59.9 ± 0.8 kcal/mol

reactant: Cn1[c-][n+](C)cc1[Si](C)(C)C
product: Cc1nc([Si](C)(C)C)cn1C
reaction energy: -32.4 ± 0.8 kcal/mol
barrier: 60.0 ± 0.8 kcal/mol

reactant: Cn1[c-][n+](C)cc1[Si](C)(C)C
product: C#C[Si](C)(C)C.CN=C=NC
reaction energy: 38.1 ± 0.8 kcal/mol
barrier: 68.5 ± 0.8 kcal/mol

reactant: Cn1[c-][n+](C)cc1[Si](C)(C)C
product: CN1[C][NH+](C)[C-]=C1[Si](C)(C)C
reaction energy: 73.1 ± 0.8 kcal/mol
barrier: 90.5 ± 0.8 kcal/mol

reactant: OCC[C@H]1S[C@@H]1O
product: O=CC(S)CCO
reaction energy: -7.8 ± 0.5 kcal/mol
barrier: 31.0 ± 0.5 kcal/mol

reactant: OCC[C@H]1S[C@@H]1O
product: OCC/C=C(/O)S
reaction energy: -0.1 ± 0.5 kcal/mol
barrier: 56.9 ± 2.1 kcal/mol

reactant: OCC[C@H]1S[C@@H]1O
product: OCCC(O)C=S
reaction energy: 1.4 ± 0.5 kcal/mol
barrier: 59.1 ± 0.5 kcal/mol

reactant: OCC[C@H]1S[C@@H]1O
product: OC/C=C\C(O)S
reaction energy: 5.3 ± 0.5 kcal/mol
barrier: 64.6 ± 0.5 kcal/mol

reactant: C=CC(S)OCN
product: C=CC=S.NCO
reaction energy: 9.9 ± 0.5 kcal/mol
barrier: 39.7 ± 0.5 kcal/mol

reactant: C=CC(S)OCN
product: C/C=C/S.NC=O
reaction energy: -13.0 ± 0.5 kcal/mol
barrier: 44.7 ± 0.5 kcal/mol

reactant: C=CC(S)OCN
product: C=CC(O)S.C=N
reaction energy: 16.5 ± 0.5 kcal/mol
barrier: 53.0 ± 0.5 kcal/mol

reactant: C=CC(S)OCN
product: C=C.NCOC=S
reaction energy: 8.4 ± 0.5 kcal/mol
barrier: 60.4 ± 2.1 kcal/mol

reactant: C=CC(S)OCN
product: NCO[C@H]1C[C@@H]1S
reaction energy: 5.8 ± 0.5 kcal/mol
barrier: 70.4 ± 2.1 kcal/mol

reactant: C=CC(S)OCN
product: C[C@H]1NCO[C@@H]1S
reaction energy: -16.4 ± 0.5 kcal/mol
barrier: 83.3 ± 0.5 kcal/mol

reactant: C=CC(=C)C(C)CCl
product: C=CC(=C)C(=C)C.Cl
reaction energy: 15.8 ± 0.6 kcal/mol
barrier: 58.7 ± 0.6 kcal/mol

reactant: C=CC(=C)C(C)CCl
product: C=C[C@@]1(C)[C@@H](C)[C@H]1Cl
reaction energy: 8.4 ± 0.6 kcal/mol
barrier: 71.8 ± 2.1 kcal/mol

reactant: C=CC(=C)C(C)CCl
product: C=C[C@]1(C)C[C@H]1CCl
reaction energy: 7.9 ± 0.6 kcal/mol
barrier: 75.5 ± 2.1 kcal/mol

reactant: C=CC(=C)C(C)CCl
product: C=C=CC.C=CCCl
reaction energy: 39.2 ± 0.6 kcal/mol
barrier: 78.3 ± 0.6 kcal/mol

reactant: C=C(C)C1(C)CCCN1O
product: C=C(C)C1(C)CCC=N1.O
reaction energy: -28.2 ± 0.7 kcal/mol
barrier: 54.9 ± 0.7 kcal/mol